Calculated reactions and barriers (gas phase, no zero-point energy; products apart; from a machine-learned potential)

NCC(N)[NH:1][CH2:2][OH:3]>>NCC(N)[NH2:1].[CH2:2]=[O:3]
broken N1–C2, O3–H4; formed N1–H4
reaction energy 72 ± 2 kJ/mol, barrier 170 ± 2 kJ/mol

NCC(N)[NH:1][CH2:2][OH:3]>>NCC(N)[N:1]=[CH2:2].[OH2:3]
broken N1–H4, C2–O3; formed O3–H4
reaction energy 48 ± 2 kJ/mol, barrier 221 ± 2 kJ/mol

NC[CH:1]([NH2:2])[NH:3]CO>>NC/[CH:1]=[N:3]/CO.[NH3:2]
broken C1–N2, N3–H4; formed N2–H4
reaction energy 56 ± 2 kJ/mol, barrier 232 ± 2 kJ/mol

NC[CH:1]([NH2:2])[NH:3]CO>>NC[CH:1]=[NH:2].OC[NH2:3]
broken C1–N3, N2–H4; formed N3–H4
reaction energy 68 ± 2 kJ/mol, barrier 253 ± 2 kJ/mol

NC[CH:1]([NH2:2])[NH:3]CO>>NC/[CH:1]=[N:3]\CO.[NH3:2]
broken C1–N2, N3–H4; formed N2–H4
reaction energy 72 ± 2 kJ/mol, barrier 259 ± 2 kJ/mol

C/[C:1](Br)=N\C(O)=[CH:2]\S>>C[C@:1]1(Br)N=C(O)[C@@H:2]1S
formed C1–C2
reaction energy -7 ± 2 kJ/mol, barrier 124 ± 2 kJ/mol

OC(/N=C(/Br)[CH3:1])=[CH:2]\S>>O/C(=N/C(Br)=[CH2:1])[CH2:2]S
broken C1–H3; formed C2–H3
reaction energy -10 ± 2 kJ/mol, barrier 156 ± 2 kJ/mol

C/[C:1](Br)=N\C(=C\S)[OH:2]>>C[CH:1](Br)/N=C(/C=[SH+])[O-:2]
broken O2–H3; formed C1–H3
reaction energy 135 ± 2 kJ/mol, barrier 248 ± 9 kJ/mol